Computed reactions, easiest found (gas phase, no zero-point energy; products apart; from a machine-learned potential)

From O[C@H](F)[C@@H]1C[C@H]1F

| product | reaction energy (kcal/mol) | barrier (kcal/mol) |
|---|---|---|
| F.O=C[C@@H]1C[C@H]1F | 9.1 ± 0.5 | 44.3 ± 0.5 |
| C=C[C@H](F)[C@H](O)F | -7.7 ± 0.5 | 61.5 ± 0.5 |
| F.O/C=C1\CC1F | 29.6 ± 0.5 | 64.3 ± 0.5 |
| OC(F)/C=C/CF | -6.2 ± 0.5 | 70.0 ± 2.1 |
| C/C(F)=C/C(O)F | -11.5 ± 0.5 | 71.7 ± 0.5 |
| O/C=C/CC(F)F | -11.0 ± 0.5 | 73.3 ± 0.5 |
| F.OC(F)C1C=C1 | 35.7 ± 0.5 | 80.8 ± 0.5 |
| F.OC(F)C1=CC1 | 38.1 ± 0.5 | 81.4 ± 0.5 |